Calculated reaction path (gas phase, no zero-point energy; ±2 kJ/mol)

[BH3-][O+]=C=CNC(C)=O → B.C=C(O)NC=C=O

Start (Å)
C -0.109 -0.530 0.782
C 0.142 0.464 1.594
O 0.297 1.381 2.318
N 0.271 -0.537 -0.571
C 0.416 -1.743 -1.215
C 0.757 -1.645 -2.678
O 0.303 -2.793 -0.620
H -0.572 -1.421 1.180
H 0.218 0.310 -1.105
H 0.454 -0.699 -3.120
H 0.278 -2.466 -3.200
H 1.835 -1.753 -2.788
B -0.952 2.743 2.362
H -1.700 2.324 1.527
H -1.279 2.649 3.504
H -0.227 3.641 2.062

Saddle point (Å), 290 kJ/mol above the start
C -0.106 -0.488 0.671
C 0.075 0.417 1.599
O 0.179 1.248 2.425
N 0.397 -0.363 -0.637
C 0.573 -1.434 -1.417
C 0.775 -1.516 -2.826
O 0.445 -2.620 -0.919
H -0.616 -1.404 0.926
H 0.548 0.546 -1.037
H 0.448 -0.708 -3.469
H 0.366 -2.817 -2.145
H 1.765 -1.899 -3.061
B -1.103 2.658 2.481
H -1.839 2.220 1.646
H -1.412 2.549 3.624
H -0.360 3.537 2.173

Product (Å), +104 kJ/mol from the start
C -0.765 -0.338 0.165
C -0.399 0.141 1.331
O -0.080 0.567 2.374
N 0.065 -0.063 -0.954
C 0.691 -1.133 -1.590
C 0.807 -1.264 -2.914
O 1.212 -1.983 -0.671
H -1.661 -0.943 0.120
H -0.330 0.596 -1.604
H 0.317 -0.570 -3.577
H 1.580 -2.736 -1.136
H 1.423 -2.039 -3.341
B -0.649 2.324 2.927
H -1.431 2.508 2.042
H -1.065 2.014 3.999
H 0.419 2.845 2.858

Bond lengths, start to saddle to product (Å; atoms in order): O3–B13 1.85, 1.91, 1.93; C6–H11 1.09, 1.52, 2.44; O7–H11 2.60, 1.24, 0.96